Computed reactant, transition state and product (electronic energies, gas phase; ±3 kJ/mol)

CC1=C(C)C2C(=S)C(C)=C2C1 → C=C1[C@H]2C(=S)[C@H](C)[C@]23C[C@]13C

Start (Å)
C 1.612 -0.114 2.256
C 0.542 -0.207 1.220
C -0.451 0.672 0.972
C -0.744 1.962 1.660
C -1.348 0.137 -0.115
C -1.272 0.660 -1.570
S -1.538 2.100 -2.266
C -0.549 -0.544 -1.975
C 0.102 -0.912 -3.253
C -0.486 -0.964 -0.679
C 0.503 -1.447 0.315
H 1.588 -0.988 2.910
H 2.600 -0.089 1.791
H 1.507 0.775 2.873
H -0.751 2.775 0.935
H -1.736 1.933 2.112
H -0.020 2.195 2.437
H -2.358 -0.104 0.220
H 0.937 -1.591 -3.087
H 0.457 -0.014 -3.756
H -0.608 -1.401 -3.921
H 0.166 -2.319 0.884
H 1.474 -1.686 -0.122

Saddle point (Å), 319 kJ/mol above the start
C 1.416 -0.446 2.171
C 0.116 -0.637 1.464
C -0.730 0.417 1.156
C -0.252 1.723 0.976
C -1.719 -0.071 0.063
C -1.622 0.704 -1.249
S -2.633 1.593 -2.130
C -0.232 0.176 -1.407
C 0.651 0.224 -2.614
C -0.613 -0.906 -0.524
C -0.046 -1.820 0.523
H 1.710 -1.346 2.708
H 2.204 -0.224 1.443
H 1.368 0.384 2.873
H 0.127 1.128 -0.502
H -0.941 2.529 0.758
H 0.704 2.007 1.393
H -2.674 -0.467 0.393
H 1.641 -0.169 -2.390
H 0.759 1.253 -2.955
H 0.224 -0.357 -3.431
H -0.750 -2.596 0.816
H 0.923 -2.268 0.306

Product (Å), +154 kJ/mol from the start
C 1.708 0.260 1.594
C 0.392 -0.280 1.127
C -0.925 0.399 1.340
C -1.414 1.167 2.310
C -1.366 0.109 -0.081
C -0.867 1.099 -1.146
S -1.402 2.517 -1.677
C 0.328 0.211 -1.545
C 0.110 -0.460 -2.893
C -0.027 -0.615 -0.319
C 0.294 -1.715 0.607
H 1.874 0.044 2.651
H 2.529 -0.187 1.033
H 1.750 1.342 1.462
H 1.292 0.720 -1.516
H -2.369 1.660 2.201
H -0.859 1.327 3.225
H -2.344 -0.326 -0.284
H 0.894 -1.192 -3.082
H 0.122 0.284 -3.688
H -0.851 -0.974 -2.917
H -0.500 -2.377 0.930
H 1.263 -2.183 0.511

Bond lengths, start to saddle to product (Å; atoms in order): C4-H15 1.09, 1.64, 4.71; C2-C10 2.29, 2.13, 1.54; C8-H15 4.42, 1.36, 1.09